Computed reactions, easiest found (gas phase, no zero-point energy; relative to separate molecules; products apart, ions in contact; closed-shell steps only)

reactant: CCP(N)N(C)O
product: CCP(N)(O)=NC
barrier: 42.7 ± 2.1 kcal/mol
reaction energy: -53.1 ± 0.5 kcal/mol

reactant: CCP(N)N(C)O
product: CCP(N)#[N+]C.[OH-]
barrier: 62.2 ± 2.1 kcal/mol
reaction energy: 55.5 ± 2.1 kcal/mol

* * *

reactant: CBC.N=Cc1cccs1
product: C[B-]1(C)[S+]2CC=CC21C=N
barrier: 39.8 ± 0.7 kcal/mol
reaction energy: -14.8 ± 0.7 kcal/mol

* * *

reactant: C/C=C(\OCC)C(N)(N)CC
product: C=C.CCC(=O)C(N)(N)CC
barrier: 43.9 ± 0.8 kcal/mol
reaction energy: 4.3 ± 0.8 kcal/mol

reactant: C/C=C(\OCC)C(N)(N)CC
product: C/C=C(\OCC)C(=N)CC.N
barrier: 60.2 ± 0.8 kcal/mol
reaction energy: 7.4 ± 0.8 kcal/mol

reactant: C/C=C(\OCC)C(N)(N)CC
product: CCO[C@@]1(CC)N[C@]1(N)CC
barrier: 72.4 ± 0.8 kcal/mol
reaction energy: 6.4 ± 0.8 kcal/mol

reactant: C/C=C(\OCC)C(N)(N)CC
product: C/C=C\OCC.CCC(=N)N
barrier: 77.8 ± 0.8 kcal/mol
reaction energy: 9.0 ± 0.8 kcal/mol

reactant: C/C=C(\OCC)C(N)(N)CC
product: C/C=C(\OCC)C(=N)N.CC
barrier: 88.7 ± 2.1 kcal/mol
reaction energy: 5.7 ± 0.8 kcal/mol

* * *

reactant: C=CC(=C)OC.N=CC(F)(F)F
product: COC1=CCNC(C(F)(F)F)C1
barrier: 19.4 ± 0.8 kcal/mol
reaction energy: -38.4 ± 0.8 kcal/mol

reactant: C=CC(=C)OC.N=CC(F)(F)F
product: COC1=CCC(C(F)(F)F)NC1
barrier: 23.0 ± 0.8 kcal/mol
reaction energy: -38.0 ± 0.8 kcal/mol

reactant: C=CC(=C)OC.N=CC(F)(F)F
product: CO/C(C)=C/CC(=N)C(F)(F)F
barrier: 42.5 ± 0.8 kcal/mol
reaction energy: -27.7 ± 0.8 kcal/mol

reactant: C=CC(=C)OC.N=CC(F)(F)F
product: C=C=C(CNCC(F)(F)F)OC
barrier: 52.0 ± 0.8 kcal/mol
reaction energy: -1.0 ± 0.8 kcal/mol

reactant: C=CC(=C)OC.N=CC(F)(F)F
product: CO/C(C)=C\CC(=N)C(F)(F)F
barrier: 63.2 ± 2.2 kcal/mol
reaction energy: -24.8 ± 0.8 kcal/mol

* * *

reactant: C/C=N/[SiH](C)CC
product: C=CN[SiH](C)CC
barrier: 66.1 ± 0.5 kcal/mol
reaction energy: 0.2 ± 0.5 kcal/mol

reactant: C/C=N/[SiH](C)CC
product: C/C=N/[SiH2]C.C=C
barrier: 89.1 ± 0.5 kcal/mol
reaction energy: 34.5 ± 0.5 kcal/mol

reactant: C/C=N/[SiH](C)CC
product: C=[SiH]/N=C/C.CC
barrier: 94.9 ± 0.5 kcal/mol
reaction energy: 53.7 ± 0.5 kcal/mol

reactant: C/C=N/[SiH](C)CC
product: C.C/C=N/[SiH]=C/C
barrier: 96.9 ± 0.5 kcal/mol
reaction energy: 52.5 ± 0.5 kcal/mol

* * *

reactant: CC(=O)O.N=CC(N)=O
product: CC(=O)OC(N)C(N)=O
barrier: 12.7 ± 0.7 kcal/mol
reaction energy: -10.8 ± 0.6 kcal/mol

reactant: CC(=O)O.N=CC(N)=O
product: C=C(O)OC(N)C(N)=O
barrier: 39.1 ± 0.6 kcal/mol
reaction energy: 14.6 ± 0.6 kcal/mol

* * *

reactant: C=C(CCC(C)N)OCC
product: C=C.CC(=O)CCC(C)N
barrier: 50.5 ± 0.7 kcal/mol
reaction energy: 5.9 ± 0.7 kcal/mol

reactant: C=C(CCC(C)N)OCC
product: C=C1CCC(C)N1.CCO
barrier: 53.2 ± 0.7 kcal/mol
reaction energy: 4.0 ± 0.7 kcal/mol

reactant: C=C(CCC(C)N)OCC
product: CCCC(=O)CCC(C)N
barrier: 74.9 ± 0.7 kcal/mol
reaction energy: -18.7 ± 0.7 kcal/mol

reactant: C=C(CCC(C)N)OCC
product: C=C(C/C=C/C)OCC.N
barrier: 81.3 ± 0.7 kcal/mol
reaction energy: 14.9 ± 0.7 kcal/mol

reactant: C=C(CCC(C)N)OCC
product: C.C=C(CCC=N)OCC
barrier: 90.5 ± 2.1 kcal/mol
reaction energy: 15.9 ± 0.7 kcal/mol

reactant: C=C(CCC(C)N)OCC
product: C=C(CC)OCC.CC=N
barrier: 106.8 ± 0.7 kcal/mol
reaction energy: 17.7 ± 0.7 kcal/mol

* * *

reactant: N=CF.c1cc[nH]c1
product: F[C@@H]1N[C@@H]2C=C[C@H]1N2
barrier: 33.0 ± 0.6 kcal/mol
reaction energy: 9.7 ± 0.6 kcal/mol

reactant: N=CF.c1cc[nH]c1
product: F[C@@H]1N[C@H]2C=C[C@@H]1N2
barrier: 34.2 ± 0.6 kcal/mol
reaction energy: 7.9 ± 0.6 kcal/mol

reactant: N=CF.c1cc[nH]c1
product: N=C(F)C1C=CCN1
barrier: 52.9 ± 0.6 kcal/mol
reaction energy: -0.2 ± 0.6 kcal/mol

* * *

reactant: C=C(Cl)SC(C)N[SiH2]O
product: C/C=N/[SiH2]O.CC(=S)Cl
barrier: 33.5 ± 0.6 kcal/mol
reaction energy: 18.5 ± 0.6 kcal/mol

reactant: C=C(Cl)SC(C)N[SiH2]O
product: C=CN[SiH2]O.CC(=S)Cl
barrier: 34.6 ± 0.6 kcal/mol
reaction energy: 15.3 ± 0.6 kcal/mol

reactant: C=C(Cl)SC(C)N[SiH2]O
product: C[C@@H]1N[Si@@H](O)[C@@](C)(Cl)S1
barrier: 55.0 ± 0.6 kcal/mol
reaction energy: -28.6 ± 0.6 kcal/mol

reactant: C=C(Cl)SC(C)N[SiH2]O
product: C[C@@H]1N[SiH2]OC[C@H](Cl)S1
barrier: 66.3 ± 0.6 kcal/mol
reaction energy: -5.3 ± 0.6 kcal/mol

reactant: C=C(Cl)SC(C)N[SiH2]O
product: C[C@@H]1N[SiH2]OC[C@@H](Cl)S1
barrier: 69.0 ± 0.6 kcal/mol
reaction energy: -6.0 ± 0.6 kcal/mol

* * *

reactant: N=Cc1ccncc1.Oc1ccccc1
product: OC1=C[C@@H]2C=C[C@H]1N[C@@H]2c1ccncc1
barrier: 36.8 ± 1.1 kcal/mol
reaction energy: 15.8 ± 1.1 kcal/mol

* * *

reactant: C/C=C/C(C)(CC)C(C)=O
product: C=C.CC/C=C(\C)C(C)=O
barrier: 56.6 ± 0.4 kcal/mol
reaction energy: 23.0 ± 0.4 kcal/mol

reactant: C/C=C/C(C)(CC)C(C)=O
product: CC[C@@H]1CC[C@]1(C)C(C)=O
barrier: 73.3 ± 2.0 kcal/mol
reaction energy: 2.6 ± 0.4 kcal/mol

reactant: C/C=C/C(C)(CC)C(C)=O
product: C=C(/C=C/C)CC.CC=O
barrier: 80.6 ± 0.5 kcal/mol
reaction energy: 24.8 ± 0.4 kcal/mol

* * *

reactant: C#N.N=CO
product: N=CNC=O
barrier: 33.5 ± 0.3 kcal/mol
reaction energy: -22.8 ± 0.3 kcal/mol

reactant: C#N.N=CO
product: OC1N=CN1
barrier: 56.0 ± 0.3 kcal/mol
reaction energy: 10.3 ± 0.4 kcal/mol

reactant: C#N.N=CO
product: N=C/N=C\O
barrier: 58.8 ± 0.3 kcal/mol
reaction energy: -14.1 ± 0.3 kcal/mol

reactant: C#N.N=CO
product: C=NNC=O
barrier: 61.5 ± 0.3 kcal/mol
reaction energy: 4.7 ± 0.3 kcal/mol